Calculated start, saddle point and product (gas phase, no zero-point energy; from a machine-learned potential, ±5 kJ/mol)

ClC1=NC1(Cl)Cl → N#CC(Cl)(Cl)Cl

6
reactant, positions in Å
Cl 0.0 -0.8 2.3
C 0.2 -0.5 0.7
N 0.9 -0.8 -0.3
C -0.1 0.3 -0.4
Cl -1.6 -0.1 -1.4
Cl 0.5 1.9 -0.7

6
transition state, 159 kJ/mol above the reactant
Cl -0.2 -0.5 2.1
C 0.5 -0.6 0.2
N 1.4 -1.3 -0.3
C -0.3 0.4 -0.3
Cl -1.7 0.0 -1.0
Cl 0.2 2.0 -0.4

6
product, -98 kJ/mol relative to the reactant
Cl -0.6 0.0 1.9
C 0.8 -0.7 -0.3
N 1.6 -1.4 -0.6
C -0.3 0.2 0.1
Cl -1.7 -0.1 -0.8
Cl 0.3 1.9 -0.2

Changing bonds at start, saddle and product (Å; atoms numbered as listed): Cl1-C2 1.67, 2.09, 2.63; N3-C4 1.51, 2.40, 2.62; Cl1-C4 2.99, 2.60, 1.77